Computed reactions, easiest found (gas phase, electronic energies; products apart)

Reactions of CC(O)OC(O)O

| product | barrier (kcal/mol) | reaction energy (kcal/mol) |
|---|---|---|
| CC(O)OC=O.O | 39.9 ± 0.3 | -1.7 ± 0.3 |
| CC(O)O.O=CO | 41.0 ± 0.3 | 1.4 ± 0.3 |
| CC=O.OC(O)O | 49.2 ± 0.3 | 13.5 ± 0.3 |
| C=COC(O)O.O | 69.3 ± 0.3 | 21.7 ± 0.3 |
| CC(=O)OC(O)O.[H][H] | 89.4 ± 0.3 | 9.4 ± 0.3 |


Reactions of CC/C(OC)=C(/CO)CCO

| product | barrier (kcal/mol) | reaction energy (kcal/mol) |
|---|---|---|
| C=C(CO)C(CC)OC.C=O | 49.3 ± 0.4 | 21.7 ± 0.4 |
| C=C/C(CO)=C(\CC)OC.O | 75.1 ± 0.5 | 10.0 ± 0.4 |
| CC/C(O)=C(\CCO)COC | 76.2 ± 0.5 | -4.5 ± 0.5 |
| C=O.CC/C(OC)=C(\C)CO | 92.8 ± 0.5 | 20.1 ± 0.4 |


Reactions of C=C1CC2=C(C=N1)C2

| product | barrier (kcal/mol) | reaction energy (kcal/mol) |
|---|---|---|
| C=C=N/C=C1/CC1=C | 36.5 ± 0.6 | 9.0 ± 0.6 |
| C=c1ccc(=C)nc1 | 49.6 ± 0.6 | -59.6 ± 0.6 |
| CC1=NC=C2C=C2C1 | 60.1 ± 0.6 | 3.7 ± 0.6 |
| C1C2=N[C@@H]3[C@]14C[C@@]34C2 | 75.4 ± 0.7 | 54.8 ± 2.1 |